Calculated relative energies of isomers, kcal/mol (electronic energies, gas phase; best shapes found; ±0.6 kcal/mol)

C/C=C([SiH3])/C(F)=C/N  0.0
C[C@@H]1C([SiH3])=C(F)[C@H]1N  7.1
C[C@@H]1[C@]2(F)[C@@H](N)[C@]12[SiH3]  29.4
C/C=C(\[SiH3])C(F)[C]N  30.0